Easiest reactions found, calculated (gas phase, electronic energies; reactants and products apart)

Reactant: CC(Br)P(C)S.O/C=C1/NCO1
Product: C[C@H](Br)P(C)S[C@@H](O)[C-]1[NH2+]CO1
Barrier: 41.9 ± 0.8 kcal/mol
Reaction energy: 30.1 ± 0.8 kcal/mol

Reactant: CC(Br)P(C)S.O/C=C1/NCO1
Product: CP(S)[C@](C)(Br)[C@]1(CO)NCO1
Barrier: 60.1 ± 0.9 kcal/mol
Reaction energy: -25.4 ± 0.8 kcal/mol


Reactant: C=C1CSC=CO1
Product: C=C1[CH-][S+]=CCO1
Barrier: 53.2 ± 0.5 kcal/mol
Reaction energy: 30.3 ± 0.5 kcal/mol

Reactant: C=C1CSC=CO1
Product: C=C1CC(C=S)O1
Barrier: 60.5 ± 0.5 kcal/mol
Reaction energy: 21.1 ± 0.5 kcal/mol

Reactant: C=C1CSC=CO1
Product: C=C1CS[C]CO1
Barrier: 62.2 ± 0.5 kcal/mol
Reaction energy: 45.2 ± 0.5 kcal/mol

Reactant: C=C1CSC=CO1
Product: C=C=C.O=CC=S
Barrier: 64.4 ± 0.7 kcal/mol
Reaction energy: 44.6 ± 0.6 kcal/mol

Reactant: C=C1CSC=CO1
Product: O=C1CC=CSC1
Barrier: 71.8 ± 2.1 kcal/mol
Reaction energy: -18.2 ± 0.5 kcal/mol

Reactant: C=C1CSC=CO1
Product: C=C1C[C@H]2S[C@H]2O1
Barrier: 74.6 ± 2.1 kcal/mol
Reaction energy: -0.7 ± 0.5 kcal/mol

Reactant: C=C1CSC=CO1
Product: C=C=CSCC=O
Barrier: 83.8 ± 0.5 kcal/mol
Reaction energy: 21.0 ± 0.5 kcal/mol


Reactant: CC1=C(C)C(C)(S)CP1
Product: C[C@H]1PC[C@]2(C)S[C@]12C
Barrier: 52.0 ± 0.7 kcal/mol
Reaction energy: -2.0 ± 0.6 kcal/mol

Reactant: CC1=C(C)C(C)(S)CP1
Product: Cc1c[pH]c(C)c1C.S
Barrier: 53.7 ± 0.8 kcal/mol
Reaction energy: 14.6 ± 0.7 kcal/mol

Reactant: CC1=C(C)C(C)(S)CP1
Product: C[C@H]1P2C[C@@](C)(S)[C@@]12C
Barrier: 55.5 ± 2.1 kcal/mol
Reaction energy: 14.1 ± 0.6 kcal/mol

Reactant: CC1=C(C)C(C)(S)CP1
Product: C=C1PCC(C)=C1C.S
Barrier: 58.1 ± 0.8 kcal/mol
Reaction energy: 18.1 ± 0.7 kcal/mol

Reactant: CC1=C(C)C(C)(S)CP1
Product: CC(=P)/C(C)=C(/C)CS
Barrier: 69.9 ± 0.6 kcal/mol
Reaction energy: 24.3 ± 0.6 kcal/mol

Reactant: CC1=C(C)C(C)(S)CP1
Product: C/C=C(\C)PCC(C)=S
Barrier: 76.2 ± 0.6 kcal/mol
Reaction energy: 17.7 ± 0.6 kcal/mol

Reactant: CC1=C(C)C(C)(S)CP1
Product: C.CC1=C(C)C(=S)CP1
Barrier: 76.8 ± 2.1 kcal/mol
Reaction energy: 10.3 ± 0.6 kcal/mol

Reactant: CC1=C(C)C(C)(S)CP1
Product: CP/C(C)=C(/C)C(C)=S
Barrier: 78.2 ± 0.7 kcal/mol
Reaction energy: 18.7 ± 0.6 kcal/mol


Reactant: C/N=C(\F)C(C)=S
Product: C=C1SC1(F)NC
Barrier: 46.2 ± 0.5 kcal/mol
Reaction energy: 18.5 ± 0.5 kcal/mol

Reactant: C/N=C(\F)C(C)=S
Product: C=C(S)/C(F)=N/C
Barrier: 60.9 ± 0.5 kcal/mol
Reaction energy: 0.9 ± 0.5 kcal/mol

Reactant: C/N=C(\F)C(C)=S
Product: CN1[C@@]2(C)S[C@@]12F
Barrier: 63.6 ± 0.5 kcal/mol
Reaction energy: 57.8 ± 0.5 kcal/mol

Reactant: C/N=C(\F)C(C)=S
Product: C=N/C(F)=C(\C)S
Barrier: 65.8 ± 0.5 kcal/mol
Reaction energy: 5.4 ± 0.5 kcal/mol